Hydrogen shift: 12 computed examples (gas phase, no zero-point energy; closed-shell steps only; from a machine-learned potential, ±0.6 kcal/mol)

(reaction energy; kcal/mol)
CB1[C@H](C)[C@H](S)OP1Cl | C[BH-]1C(C)C(=[SH+])OP1Cl | 18.1
FC1=CNNC1 | FC1C=[NH+][N-]C1 | 2.3
N=C=C1N=CCC=N1 | [NH+]#CC1N=CC=C[N-]1 | 38.5
C=C(C)[C@H]1C=NN[C@H]1F | C=C(C)C1CN=[NH+][C-]1F | 35.9
O=C=C(F)[C@H]1NN[Si@@H]1Cl | O=[C-]/C(F)=C1/N[NH2+][SiH]1Cl | 40.1
CO[C@H]1[C@@H]2CO[C@@]1(F)CN2 | CO[C@H]1[C@@H]2[CH-]O[C@@]1(F)C[NH2+]2 | 66.6
C=C1CCNCN1N | C=C1[CH-]C[NH2+]CN1N | 64.7
CCN1CCCC=N1 | CC[NH+]1C[CH-]CC=N1 | 71.5
F[C@H]1C[C@@H]2C[C@H](O1)[SiH2]N2 | F[C@H]1C[C@@H]2[CH-][C@H](O1)[SiH2][NH2+]2 | 64.9
C[C@H]1N[C@H](C)C1F | C[C@H]1[NH2+][C@H](C)[C-]1F | 67.7
CC(F)C1COC1 | CC(F)[C-]1C[OH+]C1 | 80.8
C[C@]12CC=C[C@@H](F)[C@H]1CO2 | C[C@]12CC=C[C@@H](F)[C-]1C[OH+]2 | 89.8